Easiest reactions found, calculated (electronic energies, gas phase; reactants and products apart; closed-shell steps only; machine-learned potential)

reaction, barrier, reaction energy (kcal/mol)
O=COO.c1ccc(-c2ccco2)nc1 >> C1=C[C@H]2O[C@H]2N=C1c1ccco1.O=CO  30 ± 1  -22 ± 1
C/N=C/C(S)CF >> CN/C=C(/S)CF  61 ± 1  3 ± 1
C/N=C/C(S)CF >> C=C(S)/C=N/C.F  61 ± 1  6 ± 1
C/N=C/C(S)CF >> FCCS.[C-]#[N+]C  99 ± 1  21 ± 1
CNCC1(N)CN1 >> CNCC(=N)CN  45 ± 1  -13 ± 1
CNCC1(N)CN1 >> CN/C=C(\N)CN  54 ± 1  -14 ± 1
CNCC1(N)CN1 >> CNCC1=NC1.N  63 ± 1  25 ± 1
CNCC1(N)CN1 >> CN[CH-]C1([NH3+])CN1  76 ± 1  74 ± 1
CNCC1(N)CN1 >> CNCC1(N)[CH-][NH2+]1  76 ± 1  46 ± 1
CNCC1(N)CN1 >> CNCC1([NH3+])[CH-]N1  79 ± 1  71 ± 1
CS(=O)c1ccccn1.c1cc[nH]c1 >> CS(=O)C12C=CC(C=N1)C1NC=CC12  40 ± 1  16 ± 1
CS(=O)c1ccccn1.c1cc[nH]c1 >> CS(=O)c1cccc(C2C=CCN2)n1  60 ± 1  1 ± 1
CS(=O)c1ccccn1.c1cc[nH]c1 >> CS(=O)C1(C2C=CN=C2)CC=CC=N1  65 ± 1  23 ± 1
C=CC/C(=C\NO)CC >> CC[C@]1(/C=N\O)C[C@H]1C  37 ± 1  -9 ± 1
C=CC/C(=C\NO)CC >> C=C/C=C(\C=N)CC.O  44 ± 2  -31 ± 1
C=CC/C(=C\NO)CC >> C=CCC(=C=N)CC.O  71 ± 1  -19 ± 1
O/C=N\CPS >> OC1NCPS1  22 ± 1  -9 ± 1
O/C=N\CPS >> C=NCO.P=S  39 ± 1  32 ± 1
O/C=N\CPS >> C=NC(O)PS  44 ± 1  8 ± 1
O/C=N\CPS >> C1=NCPS1.O  44 ± 1  -4 ± 1
O/C=N\CPS >> C1=NCPO1.S  47 ± 1  5 ± 1
O/C=N\CPS >> C=NC=O.PS  48 ± 1  22 ± 1
O/C=N\CPS >> O/C=N\C=P.S  68 ± 1  29 ± 1
B.O=C(O)Cc1ccccn1 >> BC1(CC(=O)O)CC=CC=N1  14 ± 1  4 ± 1
B.O=C(O)Cc1ccccn1 >> B[C@H]1C=C[C@H](CC(=O)O)N=C1  31 ± 1  -1 ± 1
B.O=C(O)Cc1ccccn1 >> BC1C=CCC(CC(=O)O)=N1  35 ± 1  -2 ± 1
B.O=C(O)Cc1ccccn1 >> BC1(CC(=O)O)C=CCC=N1  37 ± 1  0 ± 1
B.O=C(O)Cc1ccccn1 >> O=C(O)CC1=[NH+]C=C[C@H]2[BH2-][C@@H]12  56 ± 1  -6 ± 1
C=CC1=C(N)[C@H](N)C[C@@H]1O >> C/C=C1\C(=N)[C@H](N)C[C@@H]1O  33 ± 1  2 ± 1
C=CC1=C(N)[C@H](N)C[C@@H]1O >> C=C[C@@H]1[C@@H]2C[C@@H](N)[C@@]1(N)O2  66 ± 1  21 ± 1
C=CC1=C(N)[C@H](N)C[C@@H]1O >> C=C/C=C(/N)C(N)CC=O  74 ± 1  12 ± 1
C=CC1=C(N)[C@H](N)C[C@@H]1O >> C=C/C(C=O)=C(\N)C(C)N  91 ± 1  4 ± 1